[1,3] hydrogen shift: 25 computed examples (electronic energies, gas phase; closed-shell steps only; machine-learned potential)

(barrier, reaction energy; kcal/mol)
NN(S)S/N=C(/O)CO | [NH3+]N([S-])S/N=C(/O)CO | 32.6 ± 0.6 | +22.8 ± 0.6
CCCc1cc(=S)[nH]n1N | CCCc1cc(S)nn1N | 33.3 ± 0.7 | -8.7 ± 0.7
NC(S)SNC(=O)OC=O | [NH3+]C([S-])SNC(=O)OC=O | 36.0 ± 0.7 | +12.5 ± 0.7
CCC(N)=C=NC | CCC(=N)/C=N/C | 45.9 ± 0.5 | -19.5 ± 0.5
CC/C=C/C(C)C(N)=O | CC/C=C/C(C)C(=N)O | 47.4 ± 0.6 | +11.8 ± 0.6
C=CC/N=C/NO | C=CCN/C=N/O | 47.8 ± 0.5 | -6.0 ± 0.5
CC(OS(C)(=O)=O)C(N)=O | CC(OS(C)(=O)=O)C(=N)O | 48.7 ± 0.7 | +13.7 ± 0.7
CCC(=C=CO)C(C)O | CC/C(=C/C=O)C(C)O | 50.7 ± 0.4 | -20.8 ± 0.4
C=C(O)C1CS1 | CC(=O)C1CS1 | 59.8 ± 0.4 | -9.5 ± 0.4
C/C=C(\O)CCOC | CCC(=O)CCOC | 62.9 ± 0.3 | -11.4 ± 0.3
C=C(O)C#N | CC(=O)C#N | 63.3 ± 0.3 | -8.0 ± 0.3
CCO/C(CC(C)C)=N\C | CCO/C(=C/C(C)C)NC | 66.2 ± 0.7 | +10.2 ± 0.7
CO/C=N/C(C)=C(/N)F | CO/C=N/C(C)C(=N)F | 66.5 ± 0.6 | -9.3 ± 0.6
CC(O)OS(C)(=O)=O | C=S(=O)(O)OC(C)O | 68.9 ± 0.6 | +48.4 ± 0.6
C#CC(C=O)C(C)C | C#C/C(=C/O)C(C)C | 69.4 ± 0.3 | +3.5 ± 0.3
CC/C(Cl)=N/C | C/C=C(\Cl)NC | 69.9 ± 0.4 | +9.3 ± 0.4
CC(=O)NCCOS(C)(=O)=O | C=S(=O)(O)OCCNC(C)=O | 70.0 ± 0.8 | +50.4 ± 0.8
N=C=C=C=C1COC(SS)=N1 | N=C=C=Cc1coc(SS)n1 | 70.4 ± 0.8 | -19.3 ± 0.8
CS(=O)(=O)OCCC(F)F | C=S(=O)(O)OCCC(F)F | 70.5 ± 0.7 | +49.0 ± 0.7
O=CO[C@@H]1C[C@H](C(=O)CF)O1 | O=CO[C@@H]1C[C@H](/C(O)=C\F)O1 | 70.9 ± 0.8 | +8.0 ± 0.8
CO/N=C/C(C)ON | CON/C=C(\C)ON | 71.0 ± 0.6 | +12.4 ± 0.6
CC(=N)C(=C=C(C)N=O)C=N | C=C(/C=C(\C=N)C(C)=N)N=O | 72.9 ± 2.1 | -8.9 ± 0.8
CC(=N)C(C)(O)C[S+]1[BH2-]C1 | C=C(N)C(C)(O)C[S+]1[BH2-]C1 | 73.3 ± 0.7 | +5.5 ± 0.7
C=C(O)C(O)/C=N/C | C=C(O)/C(O)=C\NC | 74.3 ± 0.6 | +5.9 ± 0.6
N[C@@]1(F)C[C@@H]2CC[C@@H]21 | [NH3+][C@@]1(F)C[C@@H]2CC[C-]21 | 84.6 ± 0.6 | +83.0 ± 0.6